Calculated reactions, lowest barriers found (electronic energies, gas phase; products apart; closed-shell steps only; machine-learned potential)

reactant: CC(=O)Cc1ccc(OC(C)=O)s1
product: CC(=O)Oc1ccc(/C=C(\C)O)s1
reaction energy: +32 ± 4 kJ/mol
barrier: 266 ± 4 kJ/mol

reactant: CC(=O)Cc1ccc(OC(C)=O)s1
product: C=C=O.CC(=O)Cc1ccc(O)s1
reaction energy: +146 ± 4 kJ/mol
barrier: 272 ± 4 kJ/mol

reactant: CC(=O)Cc1ccc(OC(C)=O)s1
product: C=C(O)Oc1ccc(CC(C)=O)s1
reaction energy: +111 ± 4 kJ/mol
barrier: 318 ± 4 kJ/mol

reactant: CC(=O)Cc1ccc(OC(C)=O)s1
product: C.CC(=O)Oc1ccc(C=C=O)s1
reaction energy: +105 ± 4 kJ/mol
barrier: 377 ± 4 kJ/mol

reactant: CC1(N)OCOC1=S
product: C=O.CC(=N)C(=O)S
reaction energy: +82 ± 3 kJ/mol
barrier: 257 ± 2 kJ/mol

reactant: CC1(N)OCOC1=S
product: CC(N)(C=S)OC=O
reaction energy: +3 ± 2 kJ/mol
barrier: 307 ± 2 kJ/mol

reactant: C=C(Br)N(N)C(C)(F)ON
product: C=C(Br)N(N)C(=C)ON.F
reaction energy: +95 ± 3 kJ/mol
barrier: 189 ± 3 kJ/mol

reactant: C=C1NNCC12NB2C
product: C=C1NNC[C-]1/[NH+]=B/C
reaction energy: +170 ± 9 kJ/mol
barrier: 180 ± 9 kJ/mol

reactant: C=C1NNCC12NB2C
product: C=C1NNC=C1NBC
reaction energy: -100 ± 3 kJ/mol
barrier: 181 ± 3 kJ/mol